Reactions found by calculation (gas phase, no zero-point energy; relative to separate molecules; products apart, ions in contact)

CCNC[CH:1]=[O:2].S=CC(=[CH2:3])[OH:4] → CCNC[CH:1]([OH:2])[CH2:3]C(C=S)=[O:4] (addition): broken O4–H5; formed C1–C3, O2–H5; barrier 14.0 ± 0.8 kcal/mol   ΔE -20.8 ± 0.8 kcal/mol

C=C(O)C=[S:2].CCN[CH2:1]C=O → C=C(O)C=[SH+:2].CCN/[CH:1]=C/[O-] (hydrogen transfer between molecules): broken C1–H3; formed H3–S2; barrier 35.8 ± 2.2 kcal/mol   ΔE 33.6 ± 2.1 kcal/mol

CCNC[CH:1]=O.OC(C=[S:3])=[CH2:2] → CCNC[C:1](=O)[CH2:2]/C(O)=C/[SH:3] (addition): broken C1–H4; formed C1–C2, H4–S3; barrier 53.8 ± 0.8 kcal/mol   ΔE -24.4 ± 0.8 kcal/mol

O=CCNC[CH3:1].O[C:3](C=S)=[CH2:2] → O=CCNC[CH2:1][CH2:2][CH:3](O)C=S (addition): broken C1–H4; formed C1–C2, H4–C3; barrier 85.4 ± 0.8 kcal/mol   ΔE -11.5 ± 0.8 kcal/mol

---

CCCOC(OC)[C:1](F)([F:2])[SH:3] → CCCOC(OC)[C:1](F)=[S:3].[FH:2] (loss of hydrogen fluoride): broken C1–F2, S3–H4; formed F2–H4; barrier 49.0 ± 0.8 kcal/mol   ΔE 12.5 ± 0.8 kcal/mol

CCCO[CH:1](OC)[C:2](F)(S)[F:3] → CCCO/[C:1](OC)=[C:2](/F)S.[FH:3] (loss of hydrogen fluoride): broken C1–H4, C2–F3; formed F3–H4; barrier 68.7 ± 0.8 kcal/mol   ΔE 20.5 ± 0.8 kcal/mol

CCCO[CH:1](C(F)(F)S)[O:2][CH3:3] → CCCO[C:1](C(F)(F)S)=[O:2].[CH4:3] (loss of methane): broken C1–H4, O2–C3; formed C3–H4; barrier 91.6 ± 2.1 kcal/mol   ΔE -13.8 ± 0.8 kcal/mol

COC(O[CH2:3][CH2:2][CH3:1])C(F)(F)S → COC(O[CH3:3])C(F)(F)S.[CH2:1]=[CH2:2] (loss of ethylene): broken C1–H4, C2–C3; formed C3–H4; barrier 91.9 ± 0.8 kcal/mol   ΔE 28.5 ± 0.8 kcal/mol

CC[CH2:1][O:2][CH:3](OC)C(F)(F)S → CC[CH3:1].CO[C:3](C(F)(F)S)=[O:2] (fragmentation): broken C1–O2, C3–H4; formed C1–H4; barrier 92.0 ± 2.1 kcal/mol   ΔE -8.4 ± 0.8 kcal/mol

---

CC[C:1]1(C)[NH:2][C:3](=O)[S:4]1 → CC[C:1](C)=[NH:2].O=[C:3]=[S:4] (retro-[2+2] cycloaddition): broken C1–S4, N2–C3; barrier 34.5 ± 0.6 kcal/mol   ΔE 3.1 ± 0.6 kcal/mol

CC[C:1]1(C)[NH:2][C:3](=O)[S:4]1 → CC[C:1](C)=[S:4].O=[C:3]=[NH:2] (retro-[2+2] cycloaddition): broken C1–N2, C3–S4; barrier 46.5 ± 0.6 kcal/mol   ΔE 17.2 ± 0.6 kcal/mol

CCC1(C)SC(=[O:2])[NH:1]1 → CCC1(C)SC([OH:2])=[N:1]1 ([1,3] hydrogen shift): broken N1–H3; formed O2–H3; barrier 62.4 ± 0.6 kcal/mol   ΔE 15.8 ± 0.6 kcal/mol

---

O=C(C[N+](=[O:3])[O-:4])O[CH:1]=[CH2:2] → O=C1CN2[O:3][CH:1](O1)[CH2:2][O:4]2 (rearrangement): formed C1–O3, C2–O4; barrier 38.8 ± 0.6 kcal/mol   ΔE -5.0 ± 0.7 kcal/mol

C=COC(=O)[CH2:1][N+](=O)[O-:2] → C=COC(=O)/[CH:1]=[N+](/[O-])[OH:2] ([1,3] hydrogen shift): broken C1–H3; formed O2–H3; barrier 61.9 ± 0.7 kcal/mol   ΔE 5.2 ± 0.7 kcal/mol

O=C(O[CH:2]=[CH2:3])[CH2:1][N+]([O-])=[O:4] → O=C1O[CH2:2][CH2:3][O:4][N+]([O-])=[CH:1]1 (rearrangement): broken C1–H5; formed C2–H5, C3–O4; barrier 62.1 ± 0.6 kcal/mol   ΔE 10.5 ± 0.6 kcal/mol

C=CO[C:2](=O)[CH2:1][N+](=O)[O-:3] → C=CO[C:2](=O)[O:3][N+]([O-])=[CH2:1] ([1,3] shift of a group): broken C1–C2; formed C2–O3; barrier 65.9 ± 0.7 kcal/mol   ΔE 15.5 ± 0.6 kcal/mol

---

CN(N)[P:1]1[O:2][C:3]1(C)[SiH3:4] → CN(N)[P:1]([C:3](C)=[O:2])[SiH3:4] (rearrangement): broken P1–O2, C3–Si4; formed P1–Si4; barrier 41.2 ± 0.6 kcal/mol   ΔE -6.7 ± 0.6 kcal/mol

CN(N)P1[O:1][C:2]1([SiH3])[CH3:3] → CN(N)P([OH:1])[C:2]([SiH3])=[CH2:3] (rearrangement): broken O1–C2, C3–H4; formed O1–H4; barrier 50.8 ± 0.6 kcal/mol   ΔE -18.4 ± 0.6 kcal/mol

CC1([SiH3])OP1[N:2]([CH3:1])[NH2:3] → CC1([SiH3])OP1[N:2]=[CH2:1].[NH3:3] (loss of ammonia): broken C1–H4, N2–N3; formed N3–H4; barrier 71.4 ± 0.6 kcal/mol   ΔE -8.1 ± 0.6 kcal/mol

---

CN1CC[O:1][C:2]1(C=S)[OH:3] → CN(CC[OH:1])[C:2](C=S)=[O:3] (rearrangement): broken O1–C2, O3–H4; formed O1–H4; barrier 39.7 ± 0.7 kcal/mol   ΔE -5.2 ± 0.6 kcal/mol

O[C:3]1(C=[S:4])OCC[N:2]1[CH3:1] → O/[C:3](=C\[SH:4])OCC[N:2]=[CH2:1] (rearrangement): broken C1–H5, N2–C3; formed S4–H5; barrier 44.9 ± 0.7 kcal/mol   ΔE 10.9 ± 0.6 kcal/mol